Calculated reaction path (gas phase, electronic energies; machine-learned potential, ±0.6 kcal/mol)

O=C=C1OCOC1=S → O=COC(=C=S)C=O

Start (Å)
O 3.05 -0.43 0.75
C 1.96 -0.20 0.45
C 0.71 0.08 0.14
O 0.32 0.66 -1.06
C -1.05 0.31 -1.14
O -1.51 0.16 0.21
C -0.44 -0.15 0.98
S -0.51 -0.66 2.52
H -1.60 1.11 -1.61
H -1.17 -0.64 -1.65

Saddle point (Å), 65 kcal/mol above the start
O 2.19 -1.28 -0.04
C 1.30 -0.54 -0.14
C 0.73 0.74 0.41
O 0.14 1.24 -0.78
C -0.85 0.39 -0.99
O -1.43 0.01 0.15
C -0.43 0.18 1.15
S -0.64 -0.27 2.67
H -1.51 0.50 -1.84
H 0.27 -0.74 -1.02

Product (Å), -5 kcal/mol from the start
O 2.54 -0.69 0.73
C 1.77 -0.32 -0.13
C 0.34 -0.08 0.08
O -0.32 0.35 -1.07
C -1.63 0.59 -0.97
O -2.28 0.46 0.02
C -0.21 -0.28 1.28
S -0.52 -0.59 2.76
H -2.01 0.93 -1.94
H 2.09 -0.13 -1.17

Changing bonds at start, saddle and product (Å; atoms numbered as listed): C5–H10 1.09, 1.59, 3.80; O6–C7 1.36, 1.43, 2.53; C2–H10 3.80, 1.37, 1.10


C=C(Br)C(N)(C#N)OC → C/C(Br)=C(/N)C#N.C=O (loss of formaldehyde)

Start (Å)
C 1.20 1.71 0.12
C 0.22 0.96 0.60
Br -0.18 0.96 2.45
C -0.67 0.02 -0.20
N -2.03 0.45 -0.13
C -0.26 0.06 -1.63
N 0.09 0.03 -2.73
O -0.57 -1.31 0.27
C 0.74 -1.87 0.24
H 1.77 2.36 0.76
H 1.42 1.70 -0.94
H -2.62 -0.20 -0.63
H -2.33 0.46 0.84
H 0.63 -2.89 0.58
H 1.41 -1.33 0.91
H 1.15 -1.86 -0.77

Saddle point (Å), 42 kcal/mol above the start
C 1.36 0.91 0.31
C 0.01 1.00 0.62
Br -0.51 1.16 2.42
C -0.93 0.45 -0.27
N -2.27 0.39 -0.02
C -0.57 0.44 -1.67
N -0.26 0.44 -2.78
O -0.37 -1.44 0.03
C 0.92 -1.67 0.07
H 2.08 1.21 1.06
H 1.65 1.05 -0.72
H -2.78 -0.23 -0.63
H -2.49 0.25 0.96
H 1.28 -2.20 0.95
H 1.48 -0.54 0.29
H 1.40 -1.97 -0.87

Product (Å), -5 kcal/mol from the start
C 1.95 1.86 0.76
C 0.61 1.33 1.13
Br -0.03 1.89 2.82
C -0.17 0.51 0.41
N -1.44 0.08 0.72
C 0.32 0.08 -0.87
N 0.70 -0.29 -1.91
O -1.80 -2.53 -0.77
C -1.36 -2.90 -1.84
H 1.94 2.95 0.72
H 2.26 1.48 -0.22
H -1.69 -0.82 0.31
H -1.69 0.17 1.69
H -1.60 -3.89 -2.23
H 2.70 1.57 1.50
H -0.71 -2.25 -2.44

Changing bonds at start, saddle and product (Å; atoms numbered as listed): C4–O8 1.41, 1.99, 3.65; C9–H15 1.09, 1.28, 6.89; C1–H15 3.16, 1.46, 1.09